Loss of ethylene: 12 computed examples (electronic energies, gas phase; products apart; closed-shell steps only)

barrier, reaction energy in kcal/mol
CCSC#C/C(N)=C(/F)Cl | C=C.N/C(C=C=S)=C(\F)Cl | 42.1 ± 0.7 | +15.2 ± 0.7
CCSC1=CCCC1C | C=C.CC1CCCC1=S | 46.7 ± 0.6 | +22.3 ± 0.6
CCN(N)COC[SiH2]C | C=C.C[SiH2]COCNN | 71.3 ± 0.7 | +21.5 ± 0.6
C=CCCP(=O)(OC)OC | C=C.C=CP(=O)(OC)OC | 79.3 ± 2.1 | +27.2 ± 0.7
C=C(CC)C(C)(O)CC | C=C.CC/C(C)=C(/C)O | 59.0 ± 0.4 | +23.7 ± 0.4
C/C=C(\N)N(CC)CF | C=C.CC/C(N)=N/CF | 50.3 ± 0.6 | +12.1 ± 0.6
CCB(C)C | C=C.CBC | 36.6 ± 0.3 | +35.1 ± 0.4
CCC=C=C(N)O | C#CC(N)O.C=C | 63.8 ± 0.5 | +32.1 ± 0.5
CCPCC(C)(C)C | C=C.CC(C)(C)CP | 75.9 ± 0.6 | +28.8 ± 0.6
C=CC1N=C(C)B(C)N1 | C=C.CB1N=CN=C1C | 100.4 ± 0.7 | +51.8 ± 0.6
CB(C)CCF | C=C.CB(C)F | 18.9 ± 0.4 | -20.4 ± 0.4
CCSC(=N)C(C)C=O | C=C.CC(C=O)C(N)=S | 46.5 ± 0.6 | +15.1 ± 0.6